Calculated reactions, lowest barriers found (gas phase, no zero-point energy; products apart; closed-shell steps only)

Reactions of NC(=C=C=O)SF
1. N=C(C=C=O)SF; energy change -16 ± 2 kJ/mol, barrier 187 ± 2 kJ/mol  ([1,3] hydrogen shift)
2. NC(=O)C#CSF; energy change 7 ± 2 kJ/mol, barrier 269 ± 2 kJ/mol  ([1,3] shift of a group)
3. FS.N=C=C=C=O; energy change 113 ± 2 kJ/mol, barrier 294 ± 2 kJ/mol

Reactions of CC(C)C1=CSC(O)C=C1
1. CC(C)/C(C=S)=C/C=C/O; energy change 64 ± 3 kJ/mol, barrier 123 ± 3 kJ/mol  (ring opening)
2. CC(C)C(C=S)/C=C\C=O; energy change 73 ± 3 kJ/mol, barrier 200 ± 3 kJ/mol
3. CC(C)C1=CS[C@H]2O[C@H]2C1; energy change 70 ± 3 kJ/mol, barrier 298 ± 3 kJ/mol

Reactions of COC(S)CC(N)(N)N
1. CO.NC(N)(N)CC=S; energy change 80 ± 3 kJ/mol, barrier 181 ± 3 kJ/mol  (loss of methanol)
2. COC(S)CC(=N)N.N; energy change 24 ± 3 kJ/mol, barrier 238 ± 3 kJ/mol  (loss of ammonia)
3. CO/C=C\C(N)(N)N.S; energy change 98 ± 3 kJ/mol, barrier 255 ± 3 kJ/mol  (loss of hydrogen sulfide)
4. CO/C=C/C(N)(N)N.S; energy change 96 ± 3 kJ/mol, barrier 258 ± 3 kJ/mol  (loss of hydrogen sulfide)

Reactions of CC[C@]1(C)NCCC[C@H]1N
1. CCC1(C)C=CCCN1.N; energy change 57 ± 3 kJ/mol, barrier 338 ± 3 kJ/mol  (loss of ammonia)
2. C.CCC1=NCCCC1N; energy change 52 ± 3 kJ/mol, barrier 413 ± 3 kJ/mol  (loss of methane)
3. CC.CC1=NCCCC1N; energy change 59 ± 3 kJ/mol, barrier 427 ± 3 kJ/mol  (loss of ethane)
4. CCCNC(C)(C=N)CC; energy change 64 ± 3 kJ/mol, barrier 443 ± 3 kJ/mol

Reactions of NC#CC1(O)C=CCS1
1. NC#CC(=O)/C=C\CS; energy change 5 ± 3 kJ/mol, barrier 163 ± 3 kJ/mol
2. N/C=C1/[C@H]2C=CS[C@@]12O; energy change -11 ± 3 kJ/mol, barrier 201 ± 3 kJ/mol
3. C#CN.Oc1cccs1; energy change 27 ± 3 kJ/mol, barrier 222 ± 3 kJ/mol
4. N=C=C1[C@H]2CCS[C@@]12O; energy change 17 ± 3 kJ/mol, barrier 226 ± 3 kJ/mol
5. C#CN.O=C1C=CCS1; energy change -5 ± 3 kJ/mol, barrier 258 ± 3 kJ/mol
6. NC#C[C@]12O[C@H]1CCS2; energy change 34 ± 3 kJ/mol, barrier 299 ± 3 kJ/mol
7. N=C=CC1(O)C=CCS1; energy change -59 ± 3 kJ/mol, barrier 314 ± 3 kJ/mol

Reactions of CC(=C=C=O)OC=S
1. CC#CC(=O)SC=O; energy change -62 ± 2 kJ/mol, barrier 81 ± 2 kJ/mol  ([3,3] sigmatropic shift)
2. CC#CC=O.O=C=S; energy change -87 ± 2 kJ/mol, barrier 151 ± 2 kJ/mol
3. C=C=C=C=O.O=CS; energy change 82 ± 2 kJ/mol, barrier 168 ± 3 kJ/mol

Reactions of COCC(C)(O)NSC
1. COCC(C)=O.CSN; energy change 55 ± 3 kJ/mol, barrier 209 ± 3 kJ/mol
2. CO/C=C(/C)NSC.O; energy change 61 ± 3 kJ/mol, barrier 227 ± 3 kJ/mol  (loss of water)
3. C=S.COCC(C)(N)O; energy change 67 ± 3 kJ/mol, barrier 250 ± 3 kJ/mol

Reactions of CC(=O)CC(CN)OON
1. C[C@]1(O)C[C@H](OON)CN1; energy change 2 ± 3 kJ/mol, barrier 165 ± 3 kJ/mol
2. C/C(O)=C\C(CN)OON; energy change 51 ± 3 kJ/mol, barrier 289 ± 3 kJ/mol  ([1,3] hydrogen shift)

Reactions of CC=C=C(CCl)OC(C)(C)F
1. C=C(C#CC)OC(C)(C)F.Cl; energy change 60 ± 3 kJ/mol, barrier 211 ± 3 kJ/mol  (loss of hydrogen chloride)
2. C/C=C/C(=O)CCl.C=C(C)F; energy change -6 ± 3 kJ/mol, barrier 212 ± 3 kJ/mol
3. C=C(C)OC(=C=CC)CCl.F; energy change 92 ± 3 kJ/mol, barrier 223 ± 3 kJ/mol  (loss of hydrogen fluoride)
4. C=C(C)F.CC=C=C(O)CCl; energy change 100 ± 3 kJ/mol, barrier 290 ± 3 kJ/mol

Reactions of O=CC1=C(NP)S1
1. O=CC1PNC1=S; energy change -177 ± 2 kJ/mol, barrier 83 ± 2 kJ/mol
2. O/C=C1/S/C1=N\P; energy change -28 ± 2 kJ/mol, barrier 83 ± 2 kJ/mol  ([1,5] hydrogen shift)
3. O=C=CC(=S)NP; energy change -177 ± 2 kJ/mol, barrier 91 ± 2 kJ/mol

Reactions of CCC(C)(C)N(C)SCS
1. CCC(C)(C)NC.S=CS; energy change 28 ± 3 kJ/mol, barrier 199 ± 3 kJ/mol
2. C=C(C)CC.CNSCS; energy change 69 ± 3 kJ/mol, barrier 306 ± 3 kJ/mol

Reactions of C=CC(CS)CCCl
1. C/C=C/CCCl.C=S; energy change 107 ± 2 kJ/mol, barrier 172 ± 2 kJ/mol
2. C[C@H]1SC[C@@H]1CCCl; energy change -22 ± 2 kJ/mol, barrier 217 ± 9 kJ/mol
3. C/C=C/CS.C=CCl; energy change 100 ± 2 kJ/mol, barrier 249 ± 2 kJ/mol
4. C/C=C\CS.C=CCl; energy change 106 ± 2 kJ/mol, barrier 257 ± 2 kJ/mol
5. C=CC(C=C)CS.Cl; energy change 82 ± 2 kJ/mol, barrier 268 ± 2 kJ/mol  (loss of hydrogen chloride)
6. C=CC(=C)CCCl.S; energy change 68 ± 2 kJ/mol, barrier 315 ± 2 kJ/mol  (loss of hydrogen sulfide)
7. C=CCCCCl.C=S; energy change 114 ± 2 kJ/mol, barrier 341 ± 2 kJ/mol